Calculated reaction energies (gas phase, electronic energies; products apart)

Reactant: CC(C)=CC(C)NS
Product: C/C=C/C(C)C.N=S
Reaction energy: 1.50 ± 0.09 eV

Reactant: CC(C)=CC(C)NS
Product: CC(C)[C@H]1[C@H](C)N1S
Reaction energy: 0.49 ± 0.02 eV

Reactant: CC(C)=CC(C)NS
Product: C.C=C(C)/C=C/NS
Reaction energy: 0.65 ± 0.02 eV

Reactant: CC(C)=CC(C)NS
Product: C.CC(C)=C/C=N\S
Reaction energy: 0.40 ± 0.02 eV